Computed reactions and their energies (electronic energies, gas phase; reactants and products apart; closed-shell steps only)

product, reaction energy (kcal/mol)

C=CON1CCC1C
CC1=NCC1.CC=O	-28.0 ± 0.6
CC1CC=N1.CC=O	-24.4 ± 0.6

* * *

B=CC#C.C/C=C(\N)OC
BC(C#C)C/C=C(\N)OC	-35.4 ± 0.7

* * *

ClC1(Br)NCCS1
Br.ClC1=NCCS1	2.4 ± 0.6
BrC1=NCCS1.Cl	1.2 ± 0.5
SCC/N=C(\Cl)Br	7.6 ± 0.5
SCC/N=C(/Cl)Br	6.3 ± 0.5
S=C(Br)NCCCl	-8.8 ± 0.5

* * *

CN=C=C(O)C1CNS1
C[N+]#C/C(O)=C\CN[S-]	18.0 ± 2.1
C=N.CN=C=C(O)C=S	5.3 ± 0.6

* * *

C=C(C)OCC(C)Cl
C=C(C)Cl.CC(C)=O	4.4 ± 0.6
C=CCOC(=C)C.Cl	22.4 ± 0.6
C=C(C)OC(Cl)CC	-1.3 ± 0.6
C#CC.CC(Cl)CO	32.6 ± 0.6
C=C=C.CC(Cl)CO	34.0 ± 0.6

* * *

C=CC(O)CCl.CB1NS1
CB1SN1CCC(O)CCl	-21.0 ± 0.7